Computed reactions, easiest found (gas phase, no zero-point energy; reactants and products apart; closed-shell steps only; ±0.03 eV)

# NC(CP)CCl.SCC12C=C1C2
→ N[C@@H](CCl)CP[C@H]1C=C(CS)C1: Ea = 0.40 eV, energy change -3.10 eV

# C[C@@H](Cl)[C@](C)(O)[C@@H](F)Br
→ C=C[C@](C)(O)[C@@H](F)Br.Cl: Ea = 2.42 eV, energy change +0.84 eV
→ C/C(Cl)=C(/C)C(F)Br.O: Ea = 3.17 eV, energy change +0.60 eV
→ C/C(=C(\F)Br)C(C)Cl.O: Ea = 3.28 eV, energy change +0.88 eV
→ C=C([C@@H](C)Cl)[C@@H](F)Br.O: Ea = 3.29 eV, energy change +0.74 eV
→ CC(=O)C(F)Br.CCCl: Ea = 4.10 eV, energy change +0.64 eV

# C/C(S)=N\C#CCN
→ CC(=S)NC#CCN: Ea = 1.26 eV, energy change -0.23 eV
→ C=C(S)N=C=CCN: Ea = 2.21 eV, energy change -0.08 eV
→ CC(S)N=C=C=CN: Ea = 3.39 eV, energy change +0.09 eV
→ C#C/N=C(\C)S.C=N: Ea = 3.48 eV, energy change +1.06 eV

# CC(=C=C=C=NO)CBr
→ CC(=C=C=CN=O)CBr: Ea = 2.47 eV, energy change +0.02 eV